Computed reactions and their energies (gas phase, electronic energies; products apart; from a machine-learned potential, ±0.5 kcal/mol)

{"reactant": "CCC1=CC(F)N1", "reactions_kcal_mol": [{"product": "CCC(=N)/C=C/F", "reaction_energy": -14, "type": "ring opening"}, {"product": "CCC1(F)C=CN1", "reaction_energy": 1, "type": "[1,3] shift of a group"}, {"product": "CCC1=CC=N1.F", "reaction_energy": 41, "type": "loss of hydrogen fluoride"}, {"product": "CCC1=[NH+][C-](F)C1", "reaction_energy": 34, "type": "[1,2] hydrogen shift"}]}